Lowest calculated barriers found (gas phase, no zero-point energy; products apart; from a machine-learned potential, ±0.6 kcal/mol)

C/C=C(S)\C=C(/C)CC

| product | barrier (kcal/mol) | reaction energy (kcal/mol) |
|---|---|---|
| C=C(/C=C(/S)CC)CC | 39.6 | 3.1 |
| C=C/C(S)=C\C(C)CC | 44.1 | 3.0 |
| CC[C@@]1(C)C=C(S)[C@H]1C | 48.5 | 8.7 |
| CCC(=S)/C=C(\C)CC | 55.1 | -2.2 |

C=C(Br)C(=O)C(C)(O)Cl

| product | barrier (kcal/mol) | reaction energy (kcal/mol) |
|---|---|---|
| C=C(Br)C(=O)C(C)=O.Cl | 34.2 | 9.3 |
| C=C(O)C(=O)C(=C)Br.Cl | 49.2 | 14.2 |
| CC(=O)Cl.CC(Br)=C=O | 52.2 | 11.6 |
| CC(=O)C(=O)C(C)(Cl)Br | 52.6 | -5.8 |
| C=C(O)Cl.CC(Br)=C=O | 67.5 | 32.2 |
| C=C(Br)C=O.CC(=O)Cl | 87.3 | 7.5 |
| C.C=C(Br)C(=O)C(=O)Cl | 95.9 | 12.2 |